[1,4] hydrogen shift, calculated barrier (gas phase, no zero-point energy; closed-shell steps only; from a machine-learned potential)

(barrier; kcal/mol)
[NH2+]=C1CCC=C=C1[S-]>>N=C1CCC=C=C1S  6.2 ± 2.1
CN/C(=N\C(C)F)ONC=O>>C/[NH+]=C(\NC(C)F)O/N=C\[O-]  23.3 ± 0.8
C/C=C(\N)C(C)=N>>C/C=C(\[NH-])C(C)=[NH2+]  32.6 ± 0.5
C=CN(N)C=C=O>>C=C[N+](=N)/C=C/[O-]  34.7 ± 0.6
C=C=C(C)SCC=N>>C=C/C(C)=[S+]\[CH-]C=N  37.5 ± 0.6
BOC/N=C(\C)C(C)=O>>BOC/[NH+]=C(\C)C(=C)[O-]  47.8 ± 0.6
C/N=N\CC(C)=O>>C=C([O-])C/[NH+]=N\C  49.6 ± 0.5
COCSC(=O)C(C)=O>>C=C([O-])/C(O)=[S+]/COC  59.2 ± 0.6
C=NC(=O)SCCl>>[CH]/N=C(/O)SCCl  61.4 ± 0.5
CO/C=C(/C)C(S)=C=O>>COC/C(C)=C(/[S-])C#[O+]  66.6 ± 0.6
C=C1NCN=C1C>>C=C1[N-]C[NH+]=C1C  74.7 ± 0.5
O=C(F)C#CN1CC1>>O=C(F)/C=[C-]/[N+]1=CC1  78.0 ± 0.6